Partners for OCC1CO1: lowest computed barriers found (electronic energies, gas phase; reactants and products apart)

methylenetrimethylphosphorane: CP1(C)(C)CCC(CO)O1, barrier 1.71 ± 0.04 eV, ΔE -2.56 ± 0.03 eV
isoprene: CC(C)=CC[C@@H](O)[C@H]1CO1, barrier 2.31 ± 0.09 eV, ΔE -1.03 ± 0.02 eV
nitrone: CN(O)COCC1CO1, barrier 1.06 ± 0.03 eV, ΔE -0.60 ± 0.03 eV
silane: [H][H].[SiH3]OCC1CO1, barrier 1.68 ± 0.02 eV, ΔE -0.69 ± 0.02 eV
methanethiol: CSCC(O)CO, barrier 2.29 ± 0.02 eV, ΔE -1.66 ± 0.02 eV
hydrogen sulfide: OCC(S)CO, barrier 1.90 ± 0.02 eV, ΔE -1.45 ± 0.02 eV